Calculated relative energies of isomers, kcal/mol (electronic energies, gas phase; best shapes found; machine-learned potential, ±0.6 kcal/mol)

CC(=N)CC(C)=S < C=C(N)CC(C)=S ≈ C=C(S)CC(C)=N < C=C(N)/C=C(\C)S < C=C(N)CC(=C)S
0, 3, 3, 7, 8

CC(=O)OCS(C)=O < C=C(O)OCS(C)=O < [CH2-][S+](O)COC(C)=O < CC(=O)O[CH-][S+](C)O < [CH2-][S+]1COC(C)(O)O1 < C[S+]1[CH-]OC(C)(O)O1
0, 21, 26, 27, 28, 49